Ring closure (ring of 4), calculated reaction energy (gas phase, no zero-point energy; closed-shell steps only; ±0.02 eV)

(reaction energy; eV)
C=C=C(C=C)C(C)=S → C=CC1=C(C)SC1=C: -0.52
CC/C(N)=C(\N=N)SC → CCC1(N)NN=C1SC: 0.38
C=C(N)C=C=C(C)C → CC(C)=C1C=C(N)C1: -0.20
C=C(/N=C/C)C1=CC1 → CC1CC(C2=CC2)=N1: 0.22
[N-]=[N+]=N/C=C\[N+](=O)[O-] → [N-]=[N+]=NC1C=[N+]([O-])O1: 0.77
C=C(Br)C(=N)N=N → N=NC1=C(Br)CN1: 0.92